Reactions found by calculation (gas phase, electronic energies; products apart; closed-shell steps only; from a machine-learned potential, ±3 kJ/mol)

reactant: NNC[C@@]1(S)CCC[O:1][C@H:2]1[OH:3]
product: NNCC(S)(CCC[OH:1])[CH:2]=[O:3]
bonds: broken O1–C2, O3–H4; formed O1–H4
barrier: 241 kJ/mol
reaction energy: 61 kJ/mol

reactant: NN[CH2:1][C@@:2]1([SH:3])CCCO[C@H]1O
product: NN[CH3:1].OC1OCCC[C:2]1=[S:3]
bonds: broken C1–C2, S3–H4; formed C1–H4
barrier: 345 kJ/mol
reaction energy: 110 kJ/mol

reactant: NNC[C@@]1(S)C[CH2:1][CH2:2][O:3][C@H]1O
product: NNCC(S)(C[CH:1]=[CH2:2])C(O)[OH:3]
bonds: broken C1–H4, C2–O3; formed O3–H4
barrier: 352 kJ/mol
reaction energy: 61 kJ/mol

reactant: N[NH:1][CH2:2][C@@:3]1(S)CCCO[C@H]1O
product: N[N:1]=[CH2:2].O[C@@H]1OCCC[C@H:3]1S
bonds: broken N1–H4, C2–C3; formed C3–H4
barrier: 446 kJ/mol
reaction energy: 72 kJ/mol


reactant: B[C:1]#C[N:2]1C=CO[CH:3]1[CH3:4]
product: B[CH:1]=C=[N:2]/C=C\O[CH:3]=[CH2:4]
bonds: broken N2–C3, C4–H5; formed C1–H5
barrier: 197 kJ/mol
reaction energy: 25 kJ/mol

reactant: B[C:1]#CN1C=COC1[CH3:2]
product: B[C@@H:1]1[C]N2C=CO[C@@H]2[CH2:2]1
bonds: broken C2–H3; formed C1–C2, C1–H3
barrier: 258 kJ/mol
reaction energy: 78 kJ/mol

reactant: BC#CN1C(C)O[CH:2]=[CH:1]1
product: [BH2-]=C=C=[N+]1C(C)O[C:2][CH2:1]1
bonds: broken C2–H3; formed C1–H3
barrier: 261 kJ/mol
reaction energy: 164 kJ/mol

reactant: CC1O[CH:4]=[CH:3]N1[C:2]#C[BH2:1]
product: C[C@H]1O[CH2:4][C@H:3]2N1[C:2]2=C=[BH:1]
bonds: broken B1–H5; formed C2–C3, C4–H5
barrier: 317 kJ/mol
reaction energy: 118 kJ/mol

reactant: BC#CN1[CH:1]=C[O:2][CH:3]1[CH3:4]
product: BC#CN([CH2:1]C=[O:2])[CH:3]=[CH2:4]
bonds: broken O2–C3, C4–H5; formed C1–H5
barrier: 339 kJ/mol
reaction energy: 20 kJ/mol


reactant: C[O:1][N:2](C)[CH:3](C)CN
product: C/[N:2]=[C:3](\C)CN.C[OH:1]
bonds: broken O1–N2, C3–H4; formed O1–H4
barrier: 247 kJ/mol
reaction energy: -84 kJ/mol

reactant: C[O:1][N:2](C)[CH:3](C)CN
product: C/[N:2]=[C:3](/C)CN.C[OH:1]
bonds: broken O1–N2, C3–H4; formed O1–H4
barrier: 251 kJ/mol
reaction energy: -71 kJ/mol

reactant: C[O:1][N:2](C)[CH:3](C)C[NH2:4]
product: C[O:1][C:3](C)(C[NH2:4])[NH:2]C
bonds: broken O1–N2, C3–H5, N4–H6; formed O1–C3, N2–H6, N4–H5
barrier: 288 kJ/mol
reaction energy: -140 kJ/mol

reactant: CO[N:1](C)[CH:2](CN)[CH3:3]
product: CO[NH:1]C.NC[CH:2]=[CH2:3]
bonds: broken N1–C2, C3–H4; formed N1–H4
barrier: 328 kJ/mol
reaction energy: 105 kJ/mol

reactant: CO[N:1](C)[CH:2](C)[CH2:3]N
product: C/[CH:2]=[CH:3]\N.CO[NH:1]C
bonds: broken N1–C2, C3–H4; formed N1–H4
barrier: 355 kJ/mol
reaction energy: 78 kJ/mol